Easiest computed reactions found for O=C(O)CCC(=O)Cl, by partner (gas phase, electronic energies; reactants and products apart; closed-shell steps only; from a machine-learned potential, ±0.7 kcal/mol)

| partner | products | barrier (kcal/mol) | reaction energy (kcal/mol) |
|---|---|---|---|
| dimethylamine | CN(C)C(=O)CCC(=O)O.Cl | 3.3 | -15.0 |
| trimethylamine | CN(C)CC(=O)CCC(=O)Cl.O | 83.6 | 9.4 |
| isoprene | CC1=CCOC(Cl)(CCC(=O)O)C1 | 29.3 | -18.7 |
| hydrogen fluoride | O=C(Cl)CCC(O)(O)F | 35.2 | 0.0 |
| imidazole | O=C(Cl)CCC(=O)OC1CN=CN1 | 30.6 | 4.4 |
| hydrogen bromide | O=C(Cl)CCC(O)(O)Br | 21.6 | 5.0 |
| hydrogen cyanide | N=COC(=O)CCC(=O)Cl | 24.3 | -1.3 |
| silane | O=CCCC(=O)O.[SiH3]Cl | 38.6 | -24.7 |
| formonitrile oxide | O=C(Cl)CCC(=O)O/C=N\O | 10.5 | -23.2 |
| water | Cl.O=C(O)CCC(=O)O | 24.6 | -7.9 |